[R]c1ccccn1 with phosphaethene ([4+2] cycloaddition): computed barriers against R (gas phase, electronic energies; relative to separate molecules; lowest routes found; from a machine-learned potential, ±3 kJ/mol)

R = trifluoromethoxy: C=P.FC(F)(F)Oc1ccccn1 → FC(F)(F)O[C@]12C=C[C@H](C=N1)PC2

| R | barrier relative to R = H (kJ/mol) | reaction energy (kJ/mol) |
|---|---|---|
| methylsulfonyl | -8 | -73 |
| acetyl | -4 | -51 |
| trifluoromethyl | -3 | -71 |
| hydroxymethyl | -1 | -62 |
| fluoromethyl | -1 | -61 |
| H | 0 | -57 |
| oxiranyl | +3 | -52 |
| trifluoromethoxy | +4 | -53 |
| acetoxy | +4 | -59 |
| ethyl | +5 | -57 |
| vinyl | +6 | -43 |
| mercapto | +9 | -45 |
| methoxy | +10 | -33 |
(R = H: 62 kJ/mol)